Calculated reactions (gas phase, no zero-point energy; products in contact; ±0.04 eV)

reactant: c1ccc(C[CH:2](CCC[O-:1])[Cl:3])cc1
product: [Cl-:3].c1ccc(C[CH:2]2CCC[O:1]2)cc1
bonds: broken C2-Cl3; formed O1-C2
barrier: 0.30 eV
reaction energy: -1.59 eV

reactant: c1ccc(C[CH:3]([CH2:2]CC[O-:1])[Cl:4])cc1
product: [Cl-:4].c1ccc(C/[CH:3]=[CH:2]/CC[OH:1])cc1
bonds: broken C2-H5, C3-Cl4; formed O1-H5
barrier: 1.18 eV
reaction energy: -1.40 eV

reactant: ClC(Cc1ccccc1)C[CH2:2]C[O-:1]
product: ClC(Cc1ccccc1)C[CH-:2]C[OH:1]
bonds: broken C2-H3; formed O1-H3
barrier: 1.76 eV
reaction energy: 1.11 eV

reactant: ClC(CC[CH2:2][O-:1])Cc1ccccc1
product: ClC(CC[CH-:2][OH:1])Cc1ccccc1
bonds: broken C2-H3; formed O1-H3
barrier: 2.83 eV
reaction energy: 1.68 eV

reactant: [O-][CH2:1][CH2:2][CH2:3][CH:4](Cl)Cc1ccccc1
product: [CH2:2]=[CH2:3].[O-][CH2:1][CH:4](Cl)Cc1ccccc1
bonds: broken C1-C2, C3-C4; formed C1-C4
barrier: 2.95 eV
reaction energy: 1.02 eV

reactant: Cl[CH:2](CCC[O-:1])[CH2:3]c1ccccc1
product: Cl[CH-:2]CCC[O:1][CH2:3]c1ccccc1
bonds: broken C2-C3; formed O1-C3
barrier: 3.92 eV
reaction energy: 1.78 eV